Computed activation energies (gas phase, electronic energies; relative to separate molecules; closed-shell steps only)

product, barrier (kcal/mol)

CNC(Cl)(C#CS)C=N
CNC(=C=C=S)C=N.Cl	14.8 ± 0.7  (loss of hydrogen chloride)
C/N=C(\C#CS)C=N.Cl	16.0 ± 0.7  (loss of hydrogen chloride)
C/N=C(\C#CS)C(N)Cl	21.0 ± 0.7
CNC(=C=C=S)C(N)Cl	24.6 ± 0.7
CNC(=C=N)C#CS.Cl	34.7 ± 0.6  (loss of hydrogen chloride)
CNC(Cl)(C=N)C=C=S	44.8 ± 0.6

CC[C@@H]1CCP[C@@H]1CC
CC/C=P/CCCCC	92.4 ± 0.6

O=C(O)C1=CC(Cl)C=C1
O=C(O)C1=CC=C(Cl)C1	27.9 ± 0.6  ([1,5] hydrogen shift)
O=C(O)C1=CCC(Cl)=C1	29.7 ± 0.6  ([1,5] hydrogen shift)
O=C(O)C1=CC=CC1Cl	30.0 ± 0.6  ([1,5] shift of a group)

C1OC2(CS2)O1
C=O.O=C1CS1	40.6 ± 0.4  (retro-[2+2] cycloaddition)
SC=C1OCO1	42.6 ± 0.4
S=CC1OCO1	46.9 ± 0.5

FC[C@@H]1[C@H]2O[C@]12N=S
O=CC(C#[N+][S-])CF	5.1 ± 2.1
FC/C=C/OC#[N+][S-]	15.8 ± 2.1

CC[C@@]1(C(=O)N=C=O)C[C@H]1C
C/C=C1/CC1C.O=C=NC=O	70.1 ± 0.8
C=C(C)/C(CC)=C(\O)N=C=O	70.4 ± 2.2
C[C@@H]1C[C@]12CCC(=O)N=C2O	89.9 ± 0.8

C=C(C)C1=CC(=C)C1O
C=C=C/C(=C/O)C(=C)C	34.8 ± 0.4  (ring opening)
C=C1[C@@H]2C(=C(C)C)[C@]12O	78.7 ± 0.4
C=C(C)C1=C(O)C(C)=C1	87.3 ± 0.4  ([1,5] hydrogen shift)
C=C1C=C2[C@@H]1OC[C@@H]2C	95.5 ± 0.4

C[C@@]1(F)[C@@H]2C[C@@]21O
CC1=CCC1=O.F	20.1 ± 0.5  (loss of hydrogen fluoride)
CC1(F)CCC1=O	67.0 ± 0.5
C[C@H]1C(=O)[C@]1(C)F	75.7 ± 0.5

CCCC(C)(O)OCN
CCCC(C)=O.NCO	43.9 ± 0.6
C=N.CCCC(C)(O)O	53.6 ± 0.6
CC(=O)OCN.CCC	80.2 ± 0.6
C.CCCC(=O)OCN	82.1 ± 0.6  (loss of methane)

O[C@@H]1CO[C@H](Br)CO1
O=CCOC(Br)CO	47.3 ± 0.6
COC(Br)COC=O	87.9 ± 0.6

C=C(O)C#CC#COCC
C=C.C=C(O)C#CC=C=O	34.3 ± 0.4  (loss of ethylene)
CCOC#CC#CC(C)=O	58.0 ± 0.4  ([1,3] hydrogen shift)
C=C1O/C1=C/C#COCC	73.3 ± 0.4
C=C1OC1=C=C=COCC	76.3 ± 0.4

CC1(Br)C=CO1.CSC(=N)SC
CS[C-](N/C=C/C(C)=O)[S+](C)Br	41.2 ± 0.8